Calculated reactions, lowest barriers found (gas phase, no zero-point energy; reactants and products apart; closed-shell steps only; from a machine-learned potential)

product, barrier, reaction energy (kcal/mol)

CC(O)C1OO1.FCSN=S
CC(O)C1OSN=S(CF)O1	8.7 ± 2.1	-55.1 ± 0.8
CC(OSNSCF)C1OO1	37.8 ± 0.8	-20.4 ± 0.8

* * *

C#C/C(=C/O)NC
C=C=C=CO.C=N	58.5 ± 0.6	30.5 ± 0.5
C=C=C(C=O)NC	73.3 ± 0.5	-5.3 ± 0.5
C=C1/C(=N/C)C1O	82.5 ± 2.1	21.1 ± 0.5
C/N=C1/C=CC1O	88.1 ± 2.1	-4.3 ± 0.5

* * *

C[C@@]1([C@@H](O)/C=C/O)[SiH2]C1=O
CC1=C(O)[SiH2]1.O=C/C=C/O	27.1 ± 0.7	5.8 ± 0.7
C=C(C(=O)[SiH3])C(O)/C=C/O	35.7 ± 0.7	-17.7 ± 0.7
CC1=C(OC(O)/C=C/O)[SiH2]1	36.6 ± 0.8	0.7 ± 0.7